Calculated reaction energies (gas phase, electronic energies; relative to the pair in contact; products in contact; ±0.6 kcal/mol)

reactant: COCCC#[N:1].O=[N+:3]=[O:2]
product: COCCC#[N+:1][O-:2].[O+]#[N:3]
bonds: broken O2–N3; formed N1–O2
reaction energy: +6.3 kcal/mol

reactant: C[O:1]CCC#N.O=[N+:3]=[O:2]
product: C[O+:1](CCC#N)[O-:2].[O+]#[N:3]
bonds: broken O2–N3; formed O1–O2
reaction energy: +33.4 kcal/mol

reactant: COC[CH2:1]C#[N:2].O=[N+:3]=[O:4]
product: COC[CH:1]=C=[N:2][N+:3](=O)[OH:4]
bonds: broken C1–H5; formed N2–N3, H5–O4
reaction energy: +20.3 kcal/mol

* * *

reactant: O=[N+:3]=[O:2].OB(O)CC#[N:1]
product: OB(O)CC#[N+:1][O-:2].[O+]#[N:3]
bonds: broken O2–N3; formed N1–O2
reaction energy: +6.7 kcal/mol

reactant: O=[N+:4]=[O:3].OB(O)[CH2:1]C#[N:2]
product: O=[N+:4]([N:2]=C=[CH:1]B(O)O)[OH:3]
bonds: broken C1–H5; formed N2–N4, H5–O3
reaction energy: +22.1 kcal/mol